[R]C=C with hydrogen fluoride (addition): computed barriers against R (gas phase, electronic energies; relative to separate molecules; closed-shell steps only; lowest routes found; machine-learned potential, ±0.4 kcal/mol)

R = cyanomethyl: C=CCC#N.F → CC(F)CC#N

barrier relative to R = H, reaction energy (kcal/mol)
- phenoxy  -14.1  -22.2
- dimethylphosphino  -6.5  -14.0
- tert-butyl  -5.4  -16.8
- carboxymethyl  -3.1  -17.4
- carbamoyl  -2.2  -16.1
- phenyl  -1.8  -13.5
- isopropenyl  -1.5  -12.1
- cyanomethyl  -0.1  -16.8
- H  0.0  -15.7
- cyano  7.9  -10.2
(R = H: 47.5 kcal/mol)